Calculated relative energies of isomers, eV (gas phase, electronic energies; best shapes found)

isomer,energy
C=C/N=C/C(C)O,0.00
C=CN/C=C(\C)O,0.21 ± 0.02
C[C@H](O)[C@@H]1CC=N1,0.31 ± 0.02
C=CN[C@H]1O[C@@H]1C,0.63 ± 0.02

---

isomer,energy
Cc1ccc(C(F)(F)F)[nH]1,0.00
CC1=NC(C(F)(F)F)C=C1,0.54 ± 0.03
CC1C=CC(C(F)(F)F)=N1,0.75 ± 0.03
C=C1[CH-]C=C(C(F)(F)F)[NH2+]1,2.75 ± 0.03

---

isomer,energy
BC(=N)NC(C)CC,0.00
B/C(N)=N\C(C)CC,0.10 ± 0.02
[BH3-]NC#[N+]C(C)CC,0.30 ± 0.02

---

isomer,energy
CC(C)(C)c1ccc[nH]1,0.00
CC(C)(C)C1=NCC=C1,0.52 ± 0.03
CC(C)(C)C1C=CC=N1,0.65 ± 0.03
CC1(C)CC12C=CCN2,1.55 ± 0.03
C=C=CC(=N)C(C)(C)C,1.87 ± 0.03
CC(C)(C)C1=CC[C]N1,2.11 ± 0.03
CC(C)(C)C1=CC=[C-][NH2+]1,3.25 ± 0.03

---

isomer,energy
O=C[C@]12C[C@H](N1)C(=S)C2=O,0.00
C=C/N=C(/C=O)C(=O)C=S,0.08 ± 0.03
[C-]#[N+]C(C)(C=O)C(=O)C=S,0.09 ± 0.03
O=C=CSC1CC(C=O)=N1,0.21 ± 0.03
C=C/N=C(\C=O)C(=O)C=S,0.22 ± 0.03
O=CC1(C(=O)C=S)CC=N1,0.31 ± 0.03
O=CC1(C(O)=C=S)CC=N1,0.92 ± 0.03
O=C(C=S)[C@]12C=CN1[C@@H]2O,1.78 ± 0.03
O=C[C@]12C[C@@H]3OC1=CSN32,3.23 ± 0.09

---

isomer,energy
C[C@H](O)[C@@H](C)[C@]1(C)CPSC1,0.00
CSP[C@H]1O[C@@H](C)[C@@H](C)[C@@H]1C,0.31 ± 0.03
CSP1C[C@@]1(C)[C@H](C)[C@H](C)O,0.57 ± 0.03
CSP/C=C(\C)[C@H](C)[C@H](C)O,0.72 ± 0.03

---

isomer,energy
[C-]#[N+][C@@H](CBr)[C@H](C)N,0.00
C=C(/N=C/Br)C(C)N,0.13 ± 0.02
C[C@H](N)[C@@]1(CBr)C=N1,0.85 ± 0.02
C[C@@H]1N[C@H]2N[C@]21CBr,0.91 ± 0.02

---

isomer,energy
NCc1ccc[nH]1,0.00
NCC1=NCC=C1,0.58 ± 0.02
N/C=C1\C=CCN1,0.98 ± 0.02
C1=CNC2(C1)CN2,1.57 ± 0.02
C1=CC2(CN2)NC1,1.66 ± 0.02

---

isomer,energy
c1c[nH]c(C2CCC2)c1,0.00
C1=CC(C2CCC2)=NC1,0.54 ± 0.03
C1=CC(C2CCC2)N=C1,0.69 ± 0.03
N=C/C=C\C=C1CCC1,1.27 ± 0.03
C1=C[C@]2(NC1)[C@H]1CC[C@H]12,1.62 ± 0.03

---

isomer,energy
CN1C=CB(N)C=C1N,0.00
C#CN(C)/C(N)=C\BN,2.72 ± 0.03
C=C=[N+](C)C(=N)/C=[BH-]/N,3.87 ± 0.03
C=C=[N+](C)C(=N)/C=[BH-]\N,4.08 ± 0.03
C#C[NH+](C)C(=N)/C=[BH-]/N,4.46 ± 0.03